Computed reactions, easiest found (gas phase, no zero-point energy; reactants and products apart; ±0.6 kcal/mol)

C=C(S)C(C)F.OC(=S)CBr
- C[C@H](F)C(=S)C[C@@](O)(S)CBr: activation energy 23.8 kcal/mol, ΔE -12.2 kcal/mol  (addition)
- C[C@H](F)C(=S)CS[C@H](O)CBr: activation energy 25.2 kcal/mol, ΔE -10.0 kcal/mol  (addition)
- C[C@H](F)[C@@H](S)CSC(=O)CBr: activation energy 27.0 kcal/mol, ΔE -25.8 kcal/mol  (addition)
- CC(=S)C(C)F.OC(=S)CBr: activation energy 30.1 kcal/mol, ΔE -3.8 kcal/mol
- C/C(F)=C(/S)CSC(O)CBr: activation energy 33.0 kcal/mol, ΔE -10.3 kcal/mol  (addition)
- C[C@H](F)[C@@H](S)CS/C(O)=C\Br: activation energy 34.6 kcal/mol, ΔE -6.8 kcal/mol  (addition)
- C=C(SC(=S)CBr)C(C)F.O: activation energy 42.3 kcal/mol, ΔE -1.2 kcal/mol
CCP(N)NC
- CCP([NH-])[NH2+]C: activation energy 44.2 kcal/mol, ΔE 29.9 kcal/mol  ([1,3] hydrogen shift)
- CCP=N.CN: activation energy 44.2 kcal/mol, ΔE 36.2 kcal/mol  (loss of methylamine)
- CC/P=N/C.N: activation energy 49.6 kcal/mol, ΔE 32.8 kcal/mol  (loss of ammonia)
- CC.CNP=N: activation energy 76.1 kcal/mol, ΔE 18.2 kcal/mol  (loss of ethane)
- C/N=P/N.CC: activation energy 79.8 kcal/mol, ΔE 17.6 kcal/mol  (loss of ethane)
C#CN(C)C(C)(N)O
- C=C=NC.CC(N)=O: activation energy 24.1 kcal/mol, ΔE -17.7 kcal/mol
- C=C=NC.CC(=N)O: activation energy 31.3 kcal/mol, ΔE -7.1 kcal/mol
- C#CNC.CC(N)=O: activation energy 32.9 kcal/mol, ΔE -1.8 kcal/mol